Calculated start, saddle point and product (gas phase, electronic energies; from a machine-learned potential, ±3 kJ/mol)

C#CC1(OCC)CN1O → C=C=C(CN=O)OCC

Reactant (Å):
C 0.10 1.62 2.33
C 0.18 0.67 1.60
C 0.30 -0.44 0.68
O 0.72 -0.15 -0.59
C -0.19 0.69 -1.30
C 0.34 0.87 -2.70
C 0.61 -1.80 1.17
N -0.75 -1.51 0.72
O -1.57 -1.39 1.89
H 0.03 2.45 2.98
H -1.18 0.21 -1.31
H -0.28 1.65 -0.79
H 0.41 -0.09 -3.21
H -0.33 1.52 -3.27
H 1.33 1.33 -2.68
H 1.17 -2.45 0.52
H 0.73 -1.92 2.23
H -2.45 -1.28 1.51

Transition state (Å), 120 kJ/mol above it:
C -1.38 -0.50 2.18
C -0.54 0.13 1.48
C 0.55 -0.06 0.67
O 0.78 0.55 -0.50
C -0.41 0.95 -1.20
C 0.02 1.66 -2.46
C 1.51 -1.12 1.08
N 0.43 -1.92 0.46
O -0.32 -2.54 1.33
H -1.94 -0.38 3.09
H -0.99 0.06 -1.41
H -0.99 1.60 -0.55
H 0.62 2.54 -2.21
H -0.85 1.98 -3.02
H 0.62 1.00 -3.08
H 2.42 -1.14 0.49
H 1.64 -1.26 2.14
H -1.17 -1.73 1.70

Product (Å), at -37 kJ/mol:
C -1.90 -0.18 1.98
C -0.79 -0.26 1.29
C 0.34 -0.38 0.63
O 0.65 0.27 -0.53
C -0.39 1.08 -1.07
C 0.13 1.68 -2.35
C 1.43 -1.31 1.06
N 1.28 -2.60 0.31
O 1.37 -3.56 1.03
H -2.01 0.55 2.78
H -1.27 0.45 -1.24
H -0.66 1.85 -0.34
H 1.01 2.29 -2.16
H -0.64 2.31 -2.80
H 0.39 0.90 -3.06
H 2.39 -0.90 0.76
H 1.40 -1.51 2.13
H -2.73 -0.84 1.79

Bond lengths, start to saddle to product (Å; atoms in order): C3–N8 1.50, 1.87, 2.43; O9–H18 0.96, 1.24, 4.99; C1–H18 3.95, 1.34, 1.08